Isomers, calculated energies in kcal/mol (gas phase, no zero-point energy; best shapes found; machine-learned potential, ±0.7 kcal/mol)

isomer,energy
C=C(C=S)CC(=O)OCCl,0.0
C=C=CSCC(=O)OCCl,19.3
C#CCCOC(=S)OCCl,33.9
C=C(C=S)OC(=C)OCCl,37.3
C=C=CSC(C=O)OCCl,42.0
C=C=CSC1(OCCl)CO1,59.4

---

isomer,energy
CONC[C@@]1(C)C[C@@H](N)S1,0.0
C=C(CNOC)CC(N)S,7.3
C=C(CNOC)CC([NH3+])[S-],23.9